Isomers by computed energy, kcal/mol (electronic energies, gas phase; best shapes found; from a machine-learned potential, ±0.6 kcal/mol)

| isomer | energy |
|---|---|
| CC(=O)c1cccc(O)c1 | 0 |
| CC(=O)C1=CC(=O)CC=C1 | 20 |
| CC(=O)C1=C=C(O)CC=C1 | 70 |

| isomer | energy |
|---|---|
| CCCC(=O)N/C=C\C#N | 0 |
| CCCC(=O)N/C=C/C#N | 3 |
| CCCC(=O)/N=C/CC#N | 14 |
| CCC1O/C1=N/CCC#N | 44 |
| CC/C=C([O-])/[NH+]=C/CC#N | 44 |

| isomer | energy |
|---|---|
| O=[N+]([O-])/C=C/Cl | 0 |
| O=NO/C=C/Cl | 0 |
| [O-][N+]1=CC(Cl)O1 | 19 |

| isomer | energy |
|---|---|
| N=CC=C=C(O)CF | 0 |
| N=CC(=C=CO)CF | 1 |
| N=CC(O)C#CCF | 5 |
| C=C=C(F)C(O)C=N | 6 |
| N[C@H]1C(=C=CF)[C@H]1O | 27 |

| isomer | energy |
|---|---|
| CS(=O)c1cccc(F)c1 | 0 |
| [CH2-][S+](O)c1cccc(F)c1 | 30 |
| [CH2-][S+]1OC2C1=CC=CC2F | 65 |

| isomer | energy |
|---|---|
| CCC/C=C/C(=O)/N=C/OC | 0 |
| CO[C@H]1N=C(O)C[C@@H]2CC[C@@H]21 | 2 |
| CO/C=N/C(=O)CC1CCC1 | 6 |